Computed reactions and barriers (gas phase, no zero-point energy; relative to separate molecules)

FCC[C:1](F)=[O:2].[O+](=[O:3])[O-:4]>>FCC[C:1]1(F)[O:2][O:4]O[O:3]1
formed C1-O3, O2-O4
activation energy 26.1 ± 0.7 kcal/mol   energy change 14.8 ± 0.7 kcal/mol

O=C(F)C[CH2:1]F.[O+](=[O:2])[O-:3]>>O=C(F)C[CH:1](F)[O:2]O[OH:3]
broken C1-H4; formed C1-O2, H4-O3
activation energy 28.3 ± 2.1 kcal/mol   energy change -50.6 ± 0.7 kcal/mol

O=C(F)[CH2:1]CF.[O+](=[O:2])[O-:3]>>O=C(F)[CH:1](CF)[O:2]O[OH:3]
broken C1-H4; formed C1-O2, H4-O3
activation energy 30.1 ± 2.1 kcal/mol   energy change -39.1 ± 0.6 kcal/mol